Calculated reactions, lowest barriers found (electronic energies, gas phase; from a machine-learned potential, ±0.6 kcal/mol)

Start: C#C/C(O)=N\CNC

| product | barrier (kcal/mol) | reaction energy (kcal/mol) |
|---|---|---|
| C#CC(=O)NCNC | 35.4 | -12.7 |
| C=C=C(O)/N=C/NC | 38.6 | -6.1 |